Calculated reactions, lowest barriers found (gas phase, electronic energies; reactants and products apart; closed-shell steps only; machine-learned potential)

C/C=C(/CF)OC(=O)F
  CC=C=CF.O=C(O)F   energy change +121 ± 3 kJ/mol, Ea = 258 ± 3 kJ/mol
  C=CC(=O)CF.O=CF   energy change +82 ± 3 kJ/mol, Ea = 260 ± 3 kJ/mol
  CC1CC1=O.O=C(F)F   energy change +131 ± 3 kJ/mol, Ea = 284 ± 3 kJ/mol
  OC1(F)CC=C(CF)O1   energy change -3 ± 3 kJ/mol, Ea = 355 ± 3 kJ/mol


O=C/C=C\NC(O)O
  O/C=C\C=N\C(O)O   energy change +19 ± 2 kJ/mol, Ea = 35 ± 2 kJ/mol
  OC(O)NC1C=CO1   energy change +132 ± 2 kJ/mol, Ea = 180 ± 2 kJ/mol
  O.O=C/C=C\NC=O   energy change -6 ± 2 kJ/mol, Ea = 197 ± 2 kJ/mol
  O.O=C/C=C\N=C\O   energy change +64 ± 2 kJ/mol, Ea = 249 ± 2 kJ/mol
  O.O=C/C=C\N=C/O   energy change +79 ± 2 kJ/mol, Ea = 262 ± 2 kJ/mol


CSC(=O)P1CC1=N
  CS/C(O)=P/C=C=N   energy change +39 ± 2 kJ/mol, Ea = 126 ± 2 kJ/mol
  CSC(=O)/P=C/C=N   energy change -34 ± 2 kJ/mol, Ea = 225 ± 2 kJ/mol
  COC(=S)P1CC1=N   energy change +70 ± 2 kJ/mol, Ea = 268 ± 2 kJ/mol


C=C(C)C(O)(S)OCO
  C=C(C)C(=O)OCO.S   energy change -43 ± 3 kJ/mol, Ea = 109 ± 3 kJ/mol
  C=C(C)C(=S)OCO.O   energy change -10 ± 3 kJ/mol, Ea = 136 ± 3 kJ/mol
  C=C(C)C(O)=S.OCO   energy change 0 ± 3 kJ/mol, Ea = 152 ± 3 kJ/mol
  C=C(C)C(=O)S.OCO   energy change -5 ± 3 kJ/mol, Ea = 165 ± 3 kJ/mol


C[C@]12N[C@H]1O2
  CC(=N)C=O   energy change -273 ± 1 kJ/mol, Ea = 18 ± 2 kJ/mol
  CC(=O)C=N   energy change -278 ± 2 kJ/mol, Ea = 21 ± 2 kJ/mol


C#C/C(C)=C/F.C[C@]1(O)N[C@@H]1S
  CC1=C(CS[C@H]2N[C@]2(C)O)[C@H]1F   energy change -53 ± 4 kJ/mol, Ea = 201 ± 9 kJ/mol
  C#C[C@H](C)[C@@H](F)O[C@@]1(C)N[C@@H]1S   energy change -80 ± 4 kJ/mol, Ea = 234 ± 4 kJ/mol
  C=C(S[C@H]1N[C@]1(C)O)/C(C)=C/F   energy change -152 ± 4 kJ/mol, Ea = 270 ± 4 kJ/mol